Reactions found by calculation (electronic energies, gas phase; products apart; machine-learned potential, ±0.6 kcal/mol)

reactant: CCSC[C:1]([SiH3])([NH2:2])[OH:3]
product: CCSC[C:1]([SiH3])=[O:3].[NH3:2]
bonds: broken C1–N2, O3–H4; formed N2–H4
barrier: 40.8 kcal/mol
reaction energy: 9.3 kcal/mol

reactant: CCSC[C:1]([SiH3])([NH2:2])[OH:3]
product: CCSC[C:1]([SiH3])=[NH:2].[OH2:3]
bonds: broken C1–O3, N2–H4; formed O3–H4
barrier: 56.9 kcal/mol
reaction energy: 12.6 kcal/mol

reactant: CCS[CH2:1][C:2](O)([SiH3])[NH2:3]
product: CCS/[CH:1]=[C:2](\O)[SiH3].[NH3:3]
bonds: broken C1–H4, C2–N3; formed N3–H4
barrier: 62.4 kcal/mol
reaction energy: 10.1 kcal/mol

reactant: CCSC[C:1](N)([OH:2])[SiH3:3]
product: CCSC[C:1](N)=[SiH2:3].[OH2:2]
bonds: broken C1–O2, Si3–H4; formed O2–H4
barrier: 64.1 kcal/mol
reaction energy: 30.4 kcal/mol

reactant: CC[S:1][CH2:2][C:3](O)([SiH3])[NH2:4]
product: CC[SH+:1][CH2-:2].O[C:3]([SiH3])=[NH:4]
bonds: broken C2–C3, N4–H5; formed S1–H5
barrier: 70.9 kcal/mol
reaction energy: 66.5 kcal/mol